Isomers, calculated energies in kJ/mol (gas phase, electronic energies; best shapes found; machine-learned potential, ±3 kJ/mol)

| isomer | energy |
|---|---|
| CCC(/C=C(/F)Br)=[N+]=[N-] | 0 |
| CCC1=NN/C1=C(\F)Br | 50 |
| CCC(=C=C(F)Br)N=N | 97 |

---

| isomer | energy |
|---|---|
| C=NCC(=N)O/C=C/C | 0 |
| C=C(/N=N/C)O/C=C/C | 122 |
| C/C=C/OC1=NN(C)C1 | 137 |